Calculated reactions, lowest barriers found (gas phase, no zero-point energy; products apart; machine-learned potential)

CC(=S)[C@H](P)[C@@H](C)O
* C[C@@H](O)[C@H]1P[C@@]1(C)S, Ea = 45.4 ± 2.1 kcal/mol, energy change 0.6 ± 0.6 kcal/mol
* C=C(S)[C@H](P)[C@@H](C)O, Ea = 58.2 ± 0.6 kcal/mol, energy change 5.7 ± 0.6 kcal/mol  ([1,3] hydrogen shift)
* C/C=C(\P)C(C)=S.O, Ea = 59.2 ± 0.6 kcal/mol, energy change 9.6 ± 0.6 kcal/mol  (loss of water)
* C[C@H]1OS[C@H](C)[C@@H]1P, Ea = 75.8 ± 0.7 kcal/mol, energy change 4.5 ± 0.6 kcal/mol

CC1(C=O)N=C[SiH2]CS1
* C=S.CC1=CO[SiH2]C=N1, Ea = 28.5 ± 0.6 kcal/mol, energy change 12.5 ± 0.6 kcal/mol
* CC1=NC[Si@H]2CS[C@@H]1O2, Ea = 37.2 ± 0.6 kcal/mol, energy change -37.3 ± 0.6 kcal/mol
* CC(=C/O)/N=C\[SiH2]C=S, Ea = 42.5 ± 0.7 kcal/mol, energy change 30.1 ± 0.6 kcal/mol
* C[C@]12CO[Si@H](C=N1)CS2, Ea = 51.7 ± 0.6 kcal/mol, energy change -35.4 ± 0.6 kcal/mol
* C=C(C=O)SC[SiH2]C=N, Ea = 65.2 ± 0.6 kcal/mol, energy change 18.8 ± 0.6 kcal/mol
* C/C(C=O)=N/C=[SiH]\CS, Ea = 65.4 ± 0.7 kcal/mol, energy change 34.1 ± 0.6 kcal/mol
* C[Si@H]1C=N[C@](C)(C=O)S1, Ea = 67.5 ± 0.6 kcal/mol, energy change -29.7 ± 0.6 kcal/mol
* C/C(C=O)=N\C[SiH2]C=S, Ea = 74.8 ± 0.6 kcal/mol, energy change 17.4 ± 0.6 kcal/mol

C=C[C@]1(N)C(=N)[C@]1(C)[SiH3]
* C/C([SiH3])=C1/NCC=C1N, Ea = 27.4 ± 0.7 kcal/mol, energy change -36.5 ± 0.6 kcal/mol  ([3,3] sigmatropic shift)
* C=CC(N)(C=N)C(C)=[SiH2], Ea = 56.0 ± 0.7 kcal/mol, energy change 4.0 ± 0.6 kcal/mol
* C=C[C@](N)(C#N)[C@@H](C)[SiH3], Ea = 75.4 ± 0.7 kcal/mol, energy change -33.1 ± 0.6 kcal/mol

CC(=O)C(S)/C=C(\C)N
* CC(=O)[C@H]1C[C@@](C)(N)S1, Ea = 37.1 ± 0.6 kcal/mol, energy change -5.5 ± 0.6 kcal/mol
* CC1=C(S)CC(C)(N)O1, Ea = 58.2 ± 0.6 kcal/mol, energy change -7.2 ± 0.6 kcal/mol
* C=C(N)CC(S)C(=C)O, Ea = 60.9 ± 0.7 kcal/mol, energy change 11.6 ± 0.6 kcal/mol
* CC(=N)CC(S)C(C)=O, Ea = 61.1 ± 0.6 kcal/mol, energy change -3.3 ± 0.6 kcal/mol  ([1,3] hydrogen shift)
* C=C(N)/C=C/S.CC=O, Ea = 63.8 ± 0.7 kcal/mol, energy change 26.4 ± 0.6 kcal/mol  (loss of acetaldehyde)